Easiest reactions found, calculated (gas phase, no zero-point energy; products apart; closed-shell steps only)

{
 "reactant": "CC(C)[C@](C)(S)[C@@H](C)CF",
 "reactions_kcal_mol": [
  {
   "product": "CC(C)=C(C)C(C)CF.S",
   "reaction_energy": 17.3,
   "barrier": 67.5,
   "error": 2.1,
   "type": "loss of hydrogen sulfide"
  },
  {
   "product": "CC(=S)C(C)CF.CCC",
   "reaction_energy": 15.2,
   "barrier": 73.2,
   "error": 0.7
  },
  {
   "product": "CC(=S)C(C)C.CCCF",
   "reaction_energy": 14.9,
   "barrier": 76.8,
   "error": 0.7
  }
 ]
}


{
 "reactant": "CC1=NOCC1O",
 "reactions_kcal_mol": [
  {
   "product": "CC(=N)C(O)C=O",
   "reaction_energy": -26.6,
   "barrier": 52.9,
   "error": 2.1
  },
  {
   "product": "C=O.CC1=NC1O",
   "reaction_energy": 23.5,
   "barrier": 63.2,
   "error": 2.1,
   "type": "loss of formaldehyde"
  },
  {
   "product": "Cc1ccon1.O",
   "reaction_energy": -8.7,
   "barrier": 63.7,
   "error": 0.5,
   "type": "loss of water"
  },
  {
   "product": "C[C@]12NOC[C@H]1O2",
   "reaction_energy": 24.3,
   "barrier": 75.0,
   "error": 0.5
  },
  {
   "product": "C/C(O)=C(/C)N=O",
   "reaction_energy": 13.2,
   "barrier": 77.7,
   "error": 0.5
  },
  {
   "product": "C=C1NOCC1O",
   "reaction_energy": 18.6,
   "barrier": 78.3,
   "error": 0.5,
   "type": "[1,3] hydrogen shift"
  },
  {
   "product": "C=C(O)C(C)N=O",
   "reaction_energy": 24.4,
   "barrier": 84.1,
   "error": 0.5
  }
 ]
}


{
 "reactant": "CCOP(C)CN=O",
 "reactions_kcal_mol": [
  {
   "product": "C=NO.C=POCC",
   "reaction_energy": 13.3,
   "barrier": 35.9,
   "error": 0.6
  },
  {
   "product": "C=NOP(C)OCC",
   "reaction_energy": -25.5,
   "barrier": 40.3,
   "error": 0.8,
   "type": "[1,3] shift of a group"
  },
  {
   "product": "CCOP(C)/C=N\\O",
   "reaction_energy": -12.7,
   "barrier": 56.8,
   "error": 0.6,
   "type": "[1,3] hydrogen shift"
  },
  {
   "product": "C=C.CP(O)CN=O",
   "reaction_energy": 17.0,
   "barrier": 65.1,
   "error": 0.6,
   "type": "loss of ethylene"
  },
  {
   "product": "CCOP(CC)#[N+][O-]",
   "reaction_energy": -0.9,
   "barrier": 76.5,
   "error": 2.1
  }
 ]
}


{
 "reactant": "CNO/C(C)=[O+]/[BH-](C)C(C)(C)Cl",
 "reactions_kcal_mol": [
  {
   "product": "CNOC(C)OB(C)C(C)(C)Cl",
   "reaction_energy": -25.1,
   "barrier": 21.9,
   "error": 0.8,
   "type": "[1,3] hydrogen shift"
  },
  {
   "product": "C=N.C[BH-]([OH+]C(C)=O)C(C)(C)Cl",
   "reaction_energy": -10.8,
   "barrier": 45.5,
   "error": 0.8
  },
  {
   "product": "C=C(C)Cl.CBOC(C)ONC",
   "reaction_energy": 9.3,
   "barrier": 50.8,
   "error": 0.8
  }
 ]
}